Calculated reactions, lowest barriers found (electronic energies, gas phase; reactants and products apart; machine-learned potential)

{"reactant": "[BH3-][NH+]1C(=O)C=C(CN)C1=O", "reactions_kj_mol": [{"product": "BNC(=O)/C=C(\\C=O)CN", "barrier": 90, "reaction_energy": -69, "error": 3}, {"product": "BNC(=O)/C(=C\\C=O)CN", "barrier": 95, "reaction_energy": -66, "error": 3}, {"product": "BNC(=O)CC(=C=O)CN", "barrier": 167, "reaction_energy": -63, "error": 3}, {"product": "[BH3-][N+](=C=O)C(=O)/C=C/CN", "barrier": 380, "reaction_energy": 64, "error": 3}]}

---

{"reactant": "C=CC=C.CC(=O)NP(C)C", "reactions_kj_mol": [{"product": "CP(C)NC1(C)CC=CCO1", "barrier": 186, "reaction_energy": -26, "error": 3, "type": "[4+2] cycloaddition"}, {"product": "C=CCCO/C(C)=N\\P(C)C", "barrier": 238, "reaction_energy": 25, "error": 3, "type": "addition"}]}

---

{"reactant": "CC(=O)Nc1ccc(Cl)cc1.F", "reactions_kj_mol": [{"product": "CC(O)(F)Nc1ccc(Cl)cc1", "barrier": 111, "reaction_energy": 8, "error": 4, "type": "addition"}]}

---

{"reactant": "C/C=C/C(=C\\CC)CO", "reactions_kj_mol": [{"product": "CC[C@H]1C(CO)=C[C@H]1C", "barrier": 193, "reaction_energy": 45, "error": 2, "type": "ring closure (ring of 4)"}, {"product": "C/C=C\\[C@]1(CO)C[C@H]1C", "barrier": 286, "reaction_energy": 43, "error": 8}, {"product": "CC/C=C1/COC(C)C1", "barrier": 298, "reaction_energy": -34, "error": 2}, {"product": "C=C(/C=C/C)/C=C/C.O", "barrier": 346, "reaction_energy": 38, "error": 2, "type": "loss of water"}, {"product": "C/C=C/C=C\\CC.C=O", "barrier": 373, "reaction_energy": 83, "error": 2, "type": "loss of formaldehyde"}]}

---

{"reactant": "C=CCC(N)=O.c1ccncc1", "reactions_kj_mol": [{"product": "C=CCC(=N)O.c1ccncc1", "barrier": 89, "reaction_energy": 46, "error": 4, "type": "hydrogen shift, carried by another molecule"}, {"product": "C=CC[C@]1(N)O[C@H]2C=C[C@@H]1N=C2", "barrier": 231, "reaction_energy": 140, "error": 4, "type": "[4+2] cycloaddition"}]}

---

{"reactant": "Cc1c[nH]c(C)c1", "reactions_kj_mol": [{"product": "CC1=CC(C)=NC1", "barrier": 200, "reaction_energy": 42, "error": 2, "type": "[1,5] hydrogen shift"}, {"product": "CC1=CC(C)N=C1", "barrier": 200, "reaction_energy": 58, "error": 2, "type": "[1,5] hydrogen shift"}, {"product": "C=C1C=C(C)CN1", "barrier": 383, "reaction_energy": 79, "error": 2, "type": "[1,5] hydrogen shift"}]}